Calculated reaction path (electronic energies, gas phase; from a machine-learned potential, ±0.6 kcal/mol)

COC(C)CC(F)=C=CO → COC(C)CC#CC=O.F (loss of hydrogen fluoride)

Reactant (Å):
C -0.542 -0.277 -1.938
O -0.712 0.424 -0.725
C 0.521 0.753 -0.102
C 1.134 1.997 -0.722
C 0.234 0.966 1.371
C -0.229 -0.263 2.079
F -0.556 -0.003 3.369
C -0.335 -1.470 1.597
C -0.480 -2.557 0.879
O -1.594 -2.874 0.160
H 0.013 0.307 -2.675
H -0.023 -1.225 -1.768
H -1.534 -0.482 -2.331
H 1.208 -0.096 -0.211
H 1.319 1.857 -1.784
H 0.458 2.843 -0.599
H 2.084 2.236 -0.244
H 1.129 1.344 1.870
H -0.539 1.731 1.477
H 0.272 -3.329 0.808
H -2.200 -2.128 0.220

Transition state (Å), 37 kcal/mol above it:
C -0.089 0.074 -2.493
O -0.497 0.572 -1.239
C 0.587 0.862 -0.373
C 1.119 2.265 -0.607
C 0.038 0.706 1.038
C -0.299 -0.694 1.307
F -1.466 -0.525 2.605
C -0.045 -1.907 0.975
C -0.722 -2.994 1.531
O -1.789 -2.878 2.232
H 0.522 0.799 -3.041
H 0.477 -0.853 -2.375
H -0.991 -0.124 -3.063
H 1.380 0.124 -0.530
H 1.440 2.387 -1.640
H 0.341 2.999 -0.400
H 1.973 2.467 0.038
H 0.771 1.038 1.777
H -0.852 1.321 1.155
H -0.398 -4.022 1.397
H -1.872 -1.861 2.439

Product (Å), at -4 kcal/mol:
C 0.167 0.105 -2.754
O -0.228 0.501 -1.460
C 0.857 0.782 -0.598
C 1.497 2.125 -0.901
C 0.282 0.766 0.813
C -0.240 -0.538 1.195
F -3.122 -0.899 3.874
C -0.673 -1.615 1.535
C -1.193 -2.896 1.906
O -2.060 -3.058 2.746
H 0.659 0.913 -3.299
H 0.841 -0.755 -2.711
H -0.737 -0.177 -3.286
H 1.603 -0.017 -0.689
H 1.899 2.151 -1.912
H 0.758 2.919 -0.803
H 2.318 2.322 -0.211
H 1.054 1.056 1.527
H -0.519 1.506 0.876
H -0.767 -3.761 1.386
H -2.764 -1.676 3.499

Bond lengths, start to saddle to product (Å; atoms in order): C6-F7 1.36, 1.75, 3.95; O10-H21 0.96, 1.04, 1.72; F7-H21 4.14, 1.41, 0.93


C/C=C(/C=O)C(N)=O → C=C/C(C=O)=C(/N)O ([1,5] hydrogen shift)

Reactant (Å):
C 1.158 -0.097 1.967
C 1.048 0.462 0.591
C 0.082 0.252 -0.326
C 0.284 0.933 -1.617
O -0.418 0.840 -2.605
C -1.108 -0.619 -0.040
N -1.911 -0.870 -1.094
O -1.315 -1.064 1.078
H 0.924 -1.157 1.982
H 2.152 0.078 2.370
H 0.425 0.378 2.620
H 1.847 1.128 0.278
H 1.180 1.577 -1.642
H -2.739 -1.411 -0.926
H -1.739 -0.420 -1.979

Transition state (Å), 30 kcal/mol above it:
C 1.043 0.072 1.955
C 1.147 0.518 0.626
C 0.117 0.400 -0.305
C 0.294 0.943 -1.629
O -0.484 0.834 -2.570
C -0.919 -0.575 -0.027
N -1.827 -0.845 -0.960
O -0.916 -1.244 1.055
H 0.148 -0.934 1.621
H 1.955 0.003 2.531
H 0.193 0.431 2.529
H 2.109 0.854 0.243
H 1.230 1.512 -1.763
H -2.476 -1.592 -0.798
H -1.742 -0.368 -1.850

Product (Å), at +12 kcal/mol:
C 1.190 0.393 1.994
C 1.254 0.444 0.652
C 0.180 0.257 -0.315
C 0.297 0.884 -1.598
O -0.526 0.847 -2.516
C -0.893 -0.600 -0.089
N -1.892 -0.758 -0.948
O -0.994 -1.370 0.997
H -0.184 -1.262 1.515
H 2.081 0.526 2.587
H 0.257 0.289 2.534
H 2.223 0.659 0.212
H 1.234 1.446 -1.747
H -2.557 -1.491 -0.791
H -1.800 -0.256 -1.828

Bond lengths, start to saddle to product (Å; atoms in order): C1-H9 1.09, 1.39, 2.20; O8-H9 2.42, 1.24, 0.97


C1=C2SOCC2C1 → C=CC1=CCOS1 (ring opening)

Reactant (Å):
C -1.474 0.159 -0.831
C -0.677 0.966 -0.104
S 0.233 2.431 -0.008
O 1.533 1.619 0.708
C 1.470 0.205 0.409
C 0.019 -0.147 0.635
C -0.837 -1.100 -0.265
H -2.211 0.329 -1.600
H 2.181 -0.257 1.089
H 1.762 0.030 -0.631
H -0.219 -0.204 1.696
H -0.238 -1.646 -0.996
H -1.472 -1.797 0.280

Transition state (Å), 29 kcal/mol above it:
C -1.605 0.173 -0.660
C -0.527 0.837 -0.130
S 0.391 2.304 -0.315
O 1.593 1.747 0.714
C 1.675 0.308 0.611
C 0.231 -0.127 0.604
C -1.177 -1.190 -0.596
H -2.567 0.549 -0.972
H 2.251 -0.020 1.471
H 2.188 0.043 -0.318
H -0.208 -0.546 1.496
H -0.328 -1.486 -1.193
H -1.849 -2.004 -0.331

Product (Å), at -17 kcal/mol:
C -1.579 0.037 -0.528
C -0.256 0.466 -0.079
S 0.363 2.054 -0.507
O 1.592 1.955 0.615
C 1.927 0.575 0.817
C 0.648 -0.193 0.658
C -1.854 -1.217 -0.894
H -2.354 0.793 -0.560
H 2.364 0.508 1.810
H 2.671 0.262 0.072
H 0.486 -1.173 1.078
H -1.086 -1.976 -0.908
H -2.853 -1.503 -1.190

Changing bonds at start, saddle and product (Å; atoms numbered as listed): C6-C7 1.56, 2.13, 3.12